Lowest calculated barriers found (electronic energies, gas phase; reactants and products apart; machine-learned potential)

reaction, barrier, reaction energy (kcal/mol)
C=C=C(P)OC#CBr>>O=C=C(Br)CC#CP,17.2 ± 0.6,-49.0 ± 0.6
C=C=C(P)OC#CBr>>C=C=C=P.O=C=CBr,26.3 ± 0.6,-20.9 ± 0.6
C=C=C(P)OC#CBr>>C=CC(=P)OC#CBr,43.5 ± 0.6,-20.5 ± 0.6
N#CCCP.O=C(S)C(=O)Cl>>N=C(CCP)OC(=S)C(=O)Cl,18.6 ± 0.8,2.6 ± 0.8
N#CCCP.O=C(S)C(=O)Cl>>N#CCCPC(O)(S)C(=O)Cl,41.9 ± 0.8,-10.7 ± 0.8
C=C/C(CC)=N\C=N>>CCC1=CCNC=N1,21.6 ± 0.6,-16.4 ± 0.6
C=C/C(CC)=N\C=N>>CC[C@@]12C[C@@H]1NC=N2,41.8 ± 2.1,-4.9 ± 0.6
C=C=CCCP>>C=CC1CCP1,37.7 ± 2.1,-16.9 ± 0.4
C=C=CCCP>>C#CC.C=CP,56.6 ± 0.4,23.9 ± 0.4